Calculated reactions, lowest barriers found (electronic energies, gas phase; relative to separate molecules; products apart, ions in contact; closed-shell steps only)

Reactions of CSCCCP.PN1N=CN1
* CSCCCPN1CNN1P, Ea = 44.5 ± 2.1 kcal/mol   reaction energy -10.4 ± 0.8 kcal/mol


Reactions of CC1(C)[C@H]2NO[C@H]21
* CC(C)(C=N)C=O, Ea = 23.8 ± 2.1 kcal/mol   reaction energy -70.4 ± 0.5 kcal/mol


Reactions of C=C1[C@H](C)O[C@@]1(N)NC
* C=C(/C(N)=N/C)C(C)O, Ea = 24.4 ± 0.6 kcal/mol   reaction energy -17.3 ± 0.6 kcal/mol
* C=C(C(=N)NC)C(C)O, Ea = 26.9 ± 0.6 kcal/mol   reaction energy -16.9 ± 0.6 kcal/mol
* C=C1/C(=N/C)OC1C.N, Ea = 62.6 ± 0.7 kcal/mol   reaction energy 8.6 ± 0.6 kcal/mol


Reactions of Oc1cc([SiH3])ccn1
* O=c1cc([SiH3])cc[nH]1, Ea = 38.0 ± 0.6 kcal/mol   reaction energy 0.4 ± 0.6 kcal/mol
* O=C1CC([SiH3])=CC=N1, Ea = 73.9 ± 0.6 kcal/mol   reaction energy 23.4 ± 0.6 kcal/mol
* OC1=NC([SiH3])C=C=C1, Ea = 92.5 ± 0.6 kcal/mol   reaction energy 71.9 ± 0.6 kcal/mol
* O[C@H]1C=C2[SiH2][C@@H]2C=N1, Ea = 103.3 ± 0.6 kcal/mol   reaction energy 63.1 ± 0.6 kcal/mol


Reactions of COO.CSCOS(C)(=O)=O
* COOS(C)(=O)(O)OCSC, Ea = 41.4 ± 0.8 kcal/mol   reaction energy 32.7 ± 0.8 kcal/mol


Reactions of CC1OCS1
* C=S.CC=O, Ea = 34.5 ± 0.4 kcal/mol   reaction energy 8.9 ± 0.4 kcal/mol
* C=O.CC=S, Ea = 40.5 ± 0.4 kcal/mol   reaction energy 11.2 ± 0.4 kcal/mol


Reactions of C=C1CC(S)(OC)O1
* COC(=S)CC(C)=O, Ea = 30.7 ± 0.6 kcal/mol   reaction energy -30.4 ± 0.6 kcal/mol
* C=C(O)CC(=S)OC, Ea = 32.8 ± 0.6 kcal/mol   reaction energy -20.8 ± 0.6 kcal/mol
* C=C1CC(=S)O1.CO, Ea = 38.4 ± 0.6 kcal/mol   reaction energy 11.3 ± 0.6 kcal/mol
* C=C(S)OC.C=C=O, Ea = 39.0 ± 0.6 kcal/mol   reaction energy 13.1 ± 0.6 kcal/mol
* C=C1C=C(OC)O1.S, Ea = 53.9 ± 0.6 kcal/mol   reaction energy 28.1 ± 0.6 kcal/mol
* C=C(S)CC(=O)OC, Ea = 66.4 ± 0.6 kcal/mol   reaction energy -32.4 ± 0.6 kcal/mol
* C=C(C)OC(=S)OC, Ea = 68.9 ± 0.6 kcal/mol   reaction energy -17.9 ± 0.6 kcal/mol


Reactions of C=CC/C=C/C#[N+]COC
* C=CC/C=C/C=[N+]=C.C=O, Ea = 29.7 ± 0.7 kcal/mol   reaction energy 8.5 ± 0.7 kcal/mol
* C=CC/C=C/C(=N)C[O+]=C, Ea = 53.9 ± 0.7 kcal/mol   reaction energy 30.3 ± 0.7 kcal/mol
* C=CC/C=C/C#[N+]C.C=O, Ea = 62.7 ± 0.7 kcal/mol   reaction energy -0.7 ± 0.7 kcal/mol
* COC[N+]#C[C@H]1C[C@H]2C[C@H]21, Ea = 65.1 ± 0.7 kcal/mol   reaction energy 11.6 ± 0.7 kcal/mol
* C#C.C=CCC#[N+]COC, Ea = 69.9 ± 0.7 kcal/mol   reaction energy 41.1 ± 0.7 kcal/mol


Reactions of O=C=C(C(F)=S)C1BO1
* O=C1SC(F)=C1C1BO1, Ea = 7.0 ± 0.6 kcal/mol   reaction energy 5.2 ± 0.6 kcal/mol
* O=C=C(C#[S+])C1O[BH-]1F, Ea = 14.2 ± 0.7 kcal/mol   reaction energy 7.8 ± 0.7 kcal/mol
* O=C1OBC=C1C(F)=S, Ea = 17.3 ± 0.7 kcal/mol   reaction energy -43.6 ± 0.6 kcal/mol
* O=B/C=C(\C=O)C(F)=S, Ea = 21.6 ± 0.6 kcal/mol   reaction energy -36.5 ± 0.7 kcal/mol
* O=BCC(=C=O)C(F)=S, Ea = 30.4 ± 0.7 kcal/mol   reaction energy -46.5 ± 0.6 kcal/mol


Reactions of CC1(N=O)C(=O)NC1=S
* CC(=C=O)N=O.N=C=S, Ea = 42.7 ± 0.7 kcal/mol   reaction energy 17.6 ± 0.6 kcal/mol
* C=C1C(=O)NC1=S.N=O, Ea = 46.6 ± 0.7 kcal/mol   reaction energy 28.2 ± 0.6 kcal/mol
* C/C(=N/O)C(=S)N=C=O, Ea = 47.3 ± 0.6 kcal/mol   reaction energy -17.7 ± 0.6 kcal/mol
* CC(=C=S)N=O.N=C=O, Ea = 51.6 ± 0.7 kcal/mol   reaction energy 15.9 ± 0.6 kcal/mol
* CC1(N=O)C(=O)N=C1S, Ea = 52.0 ± 0.6 kcal/mol   reaction energy 16.8 ± 0.6 kcal/mol
* CC1=NOC1=S.N=C=O, Ea = 52.0 ± 0.7 kcal/mol   reaction energy 5.7 ± 0.6 kcal/mol


Reactions of NC(=O)/C=N\O.OCP1CC1
* N[C@](O)(/C=N\O)[C@@H]1CP1CO, Ea = 59.1 ± 0.8 kcal/mol   reaction energy 0.5 ± 0.8 kcal/mol


Reactions of CC1(C)OC2NC=C1O2
* CC(C)=C(C=N)OC=O, Ea = 6.4 ± 0.6 kcal/mol   reaction energy -56.7 ± 0.7 kcal/mol